Calculated reactions (electronic energies, gas phase; relative to separate molecules)

reaction, barrier (kcal/mol)
N#CC1=C=CC=C1F >> FC1=C2C3=NC32C=C1  45.5 ± 2.1
N#CC1=C=CC=C1F >> N#CC1=C(F)CC#C1  49.5 ± 2.1
CNNC#CN.F/C=C\C1BC1 >> CNN[C]/C(N)=C\C=C/CBF  21.2 ± 0.8
CO[C@@H]([O-])[C@@H]1CO1 >> C=C[O-].COC=O  42.1 ± 2.0
CO[C@@H]([O-])[C@@H]1CO1 >> COC(C=O)C[O-]  43.6 ± 0.3
C/C=C\N(C)O/C=C(/N)O >> C/N=C\[C@@H](C)[C@@](N)(O)C=O  20.7 ± 0.7
C/C=C\N(C)O/C=C(/N)O >> C/C=C\N(C)OCC(=N)O  61.8 ± 0.7
C=C=C(NC)C(O)[SiH3] >> C=C/C(=C\O[SiH3])NC  31.6 ± 0.6
C=C=C(NC)C(O)[SiH3] >> C=C/C(=[NH+]\C)C(O)[SiH2-]  43.5 ± 0.6
C=C=C(NC)C(O)[SiH3] >> CC#CNC.O=C[SiH3]  49.6 ± 0.6
C=C=C(NC)C(O)[SiH3] >> C=C/C(=N/C)C(O)[SiH3]  53.2 ± 0.6
CCCN(N)C(O)Br >> Br.CCCN(N)C=O  2.5 ± 0.6
CCCN(N)C(O)Br >> CCC[NH+](N)C([O-])Br  35.9 ± 0.6
CCCN(N)C(O)Br >> CC/C=N/C(O)Br.N  76.8 ± 0.6
CCCN(N)C(O)Br >> CC/C=N\C(O)Br.N  77.4 ± 0.6
CCCN(N)C(O)Br >> CCCNN.O=CBr  79.8 ± 0.6
NN1SCC2=CCC1O2 >> [NH2+]=NC1CC=C(C[S-])O1  19.1 ± 2.1
NN1SCC2=CCC1O2 >> NN1CC=CC(=O)CS1  49.7 ± 0.6
NN1SCC2=CCC1O2 >> N/N=C1/CC=C(CS)O1  64.7 ± 0.6
C[C@@H]1C[C@]2(C=S)C[C@H]12 >> CC1=CC/C(=C/S)C1  33.0 ± 0.6
C[C@@H]1C[C@]2(C=S)C[C@H]12 >> C=C(C=S)C/C=C\C  54.9 ± 2.1
C[C@@H]1C[C@]2(C=S)C[C@H]12 >> C[C@@H]1CC(=C=S)[C@@H]1C  57.5 ± 2.1
C[C@@H]1C[C@]2(C=S)C[C@H]12 >> CC1CCC(=C=S)C1  76.0 ± 2.1